Computed reactant, transition state and product (gas phase, no zero-point energy; from a machine-learned potential, ±0.7 kcal/mol)

CC1(SN)CCCC=C1N → CC1(SN)CCCCC1=N ([1,3] hydrogen shift)

Reactant (Å):
C -1.72 0.90 -0.60
C -0.58 0.05 -0.04
S -1.26 -1.52 0.65
N -2.05 -2.28 -0.63
C 0.42 -0.23 -1.16
C 1.73 -0.81 -0.64
C 2.41 0.19 0.28
C 1.44 0.81 1.24
C 0.10 0.73 1.13
N -0.75 1.18 2.15
H -2.13 0.43 -1.49
H -1.35 1.89 -0.88
H -2.54 1.02 0.11
H -2.85 -1.78 -0.98
H -1.43 -2.57 -1.38
H -0.04 -0.89 -1.89
H 0.62 0.71 -1.68
H 1.51 -1.72 -0.08
H 2.38 -1.08 -1.47
H 2.89 0.98 -0.32
H 3.21 -0.30 0.83
H 1.85 1.35 2.09
H -0.28 1.75 2.83
H -1.59 1.63 1.82

Transition state (Å), 64.9 kcal/mol above it:
C -1.68 1.04 -0.66
C -0.67 0.05 -0.09
S -1.52 -1.48 0.49
N -2.24 -2.15 -0.87
C 0.44 -0.27 -1.10
C 1.70 -0.80 -0.43
C 2.38 0.30 0.39
C 1.35 0.98 1.27
C -0.02 0.60 1.15
N -0.57 0.72 2.34
H -2.13 0.63 -1.56
H -1.18 1.97 -0.93
H -2.47 1.25 0.05
H -2.96 -1.58 -1.29
H -1.59 -2.50 -1.56
H 0.05 -0.97 -1.85
H 0.69 0.65 -1.64
H 1.43 -1.64 0.22
H 2.39 -1.19 -1.18
H 2.85 1.01 -0.29
H 3.18 -0.13 0.99
H 1.45 2.06 1.38
H 0.69 1.00 2.64
H -1.58 0.89 2.42

Product (Å), at 0.3 kcal/mol:
C -1.65 1.10 -0.56
C -0.66 0.07 -0.02
S -1.54 -1.48 0.44
N -2.37 -1.96 -0.94
C 0.44 -0.22 -1.05
C 1.64 -0.87 -0.38
C 2.32 0.11 0.59
C 1.33 1.16 1.13
C -0.05 0.59 1.28
N -0.62 0.59 2.42
H -2.09 0.76 -1.50
H -1.14 2.04 -0.76
H -2.45 1.29 0.15
H -3.09 -1.32 -1.24
H -1.77 -2.23 -1.71
H 0.03 -0.86 -1.84
H 0.73 0.71 -1.53
H 1.29 -1.75 0.17
H 2.35 -1.22 -1.12
H 3.14 0.63 0.09
H 2.76 -0.43 1.42
H 1.27 1.99 0.42
H 1.65 1.57 2.08
H -1.55 0.17 2.36

Changing bonds at start, saddle and product (Å; atoms numbered as listed): N10-H23 1.01, 1.33, 2.49; C8-H23 2.53, 1.52, 1.09


C=C(C)NCC(C)(C)C → C=C(C)C.C=CC.C=N

Reactant (Å):
C 2.99 0.36 0.53
C 1.96 0.57 -0.30
C 2.03 0.19 -1.75
N 0.82 1.26 0.11
C -0.51 0.93 -0.38
C -1.22 -0.26 0.28
C -2.65 -0.30 -0.26
C -1.26 -0.07 1.79
C -0.52 -1.58 -0.05
H 2.94 0.63 1.58
H 3.91 -0.06 0.17
H 1.33 -0.61 -1.98
H 3.03 -0.15 -1.99
H 1.78 1.04 -2.38
H 0.83 1.49 1.09
H -0.45 0.77 -1.46
H -1.13 1.82 -0.23
H -3.19 -1.15 0.15
H -2.65 -0.40 -1.35
H -3.20 0.61 -0.01
H -0.26 -0.13 2.23
H -1.87 -0.85 2.26
H -1.70 0.89 2.06
H -1.02 -2.41 0.45
H -0.54 -1.77 -1.12
H 0.52 -1.56 0.28

Transition state (Å), 103.5 kcal/mol above it:
C 2.88 -0.42 0.63
C 1.95 -0.34 -0.33
C 2.29 -0.28 -1.79
N 0.77 1.43 -0.13
C -0.57 1.11 -0.43
C -1.35 -0.09 0.32
C -2.76 -0.02 -0.27
C -1.37 0.20 1.81
C -0.75 -1.40 0.03
H 2.62 -0.55 1.67
H 3.94 -0.33 0.40
H 2.09 -1.24 -2.26
H 3.33 -0.03 -1.94
H 1.68 0.47 -2.30
H 0.85 1.61 0.87
H -0.67 0.93 -1.51
H -1.20 1.97 -0.16
H -3.42 -0.75 0.21
H -2.75 -0.23 -1.34
H -3.19 0.97 -0.11
H -0.37 0.16 2.24
H -1.98 -0.53 2.34
H -1.78 1.19 2.01
H -0.32 -2.01 0.81
H -0.88 -1.85 -0.94
H 0.93 -0.74 -0.11

Product (Å), at 41.1 kcal/mol:
C 2.90 0.02 1.08
C 2.23 0.71 0.16
C 2.52 0.67 -1.30
N -0.88 2.54 0.35
C -1.24 1.98 -0.74
C -1.26 -1.42 0.15
C -2.73 -1.23 -0.09
C -0.79 -1.09 1.53
C -0.44 -1.84 -0.81
H 2.65 0.09 2.13
H 3.73 -0.62 0.81
H 1.66 0.32 -1.86
H 3.36 0.01 -1.52
H 2.76 1.67 -1.68
H -1.55 3.26 0.62
H -0.63 1.18 -1.14
H -2.15 2.24 -1.28
H -3.31 -1.93 0.52
H -3.00 -1.40 -1.14
H -3.05 -0.23 0.19
H 0.25 -1.37 1.68
H -1.41 -1.59 2.28
H -0.88 -0.01 1.71
H 0.62 -1.98 -0.62
H -0.80 -2.06 -1.80
H 1.40 1.34 0.48

Bond lengths, start to saddle to product (Å; atoms in order): C2-N4 1.39, 2.14, 3.61; C5-C6 1.54, 1.62, 3.50; C9-H26 1.09, 1.81, 3.89; C2-H26 2.64, 1.12, 1.09